Easiest reactions found, calculated (electronic energies, gas phase; relative to the pair in contact; products in contact; closed-shell steps only; from a machine-learned potential)

{
  "reactant": "CC(C)=O.[Cl-]",
  "reactions_kcal_mol": [
    {
      "product": "C.C=C=O.[Cl-]",
      "barrier": 73.5,
      "reaction_energy": 26.0,
      "error": 0.4,
      "type": "loss of methane"
    }
  ]
}

* * *

{
  "reactant": "C=[N+]([O-])[O-].c1coc(C2CS2)c1",
  "reactions_kcal_mol": [
    {
      "product": "O=[N+]([O-])CC(C[S-])c1ccco1",
      "barrier": 12.8,
      "reaction_energy": -26.5,
      "error": 0.8
    },
    {
      "product": "O=[N+]([O-])CCC([S-])c1ccco1",
      "barrier": 13.9,
      "reaction_energy": -29.7,
      "error": 0.8
    },
    {
      "product": "C=[N+]([O-])OC1C=C/C(=C\\C[S-])O1",
      "barrier": 28.7,
      "reaction_energy": 12.9,
      "error": 0.9
    }
  ]
}

* * *

{
  "reactant": "C=C[O-].CO/C=C/CCl",
  "reactions_kcal_mol": [
    {
      "product": "CO/C=C/CCC=O.[Cl-]",
      "barrier": 13.4,
      "reaction_energy": -39.8,
      "error": 0.6,
      "type": "substitution at carbon"
    },
    {
      "product": "C=COC/C=C/OC.[Cl-]",
      "barrier": 15.8,
      "reaction_energy": -18.6,
      "error": 0.7,
      "type": "substitution at carbon"
    },
    {
      "product": "C=COC(C=C)OC.[Cl-]",
      "barrier": 17.3,
      "reaction_energy": -25.5,
      "error": 0.6
    }
  ]
}

* * *

{
  "reactant": "C=C[O-].O=[N+]([O-])c1ccc(/C=C\\CCl)cc1",
  "reactions_kcal_mol": [
    {
      "product": "C=COC(C=C1C=CC(=[N+]([O-])[O-])C=C1)CCl",
      "barrier": 6.0,
      "reaction_energy": -9.2,
      "error": 1.1,
      "type": "addition"
    },
    {
      "product": "C=COC(C=C)c1ccc([N+](=O)[O-])cc1.[Cl-]",
      "barrier": 16.5,
      "reaction_energy": -15.2,
      "error": 1.1
    }
  ]
}

* * *

{
  "reactant": "C=C[O-].N#C/C=C\\CCl",
  "reactions_kcal_mol": [
    {
      "product": "C=COC([CH-]C#N)CCl",
      "barrier": 6.8,
      "reaction_energy": 5.6,
      "error": 0.6,
      "type": "addition"
    },
    {
      "product": "C=CO.N#C[CH-]/C=C/Cl",
      "barrier": 8.3,
      "reaction_energy": 1.7,
      "error": 0.6,
      "type": "hydrogen transfer between molecules"
    },
    {
      "product": "C=CO.N#C/[C-]=C\\CCl",
      "barrier": 8.4,
      "reaction_energy": 7.6,
      "error": 0.6,
      "type": "hydrogen transfer between molecules"
    },
    {
      "product": "CC=O.N#C[CH-]/C=C/Cl",
      "barrier": 15.0,
      "reaction_energy": -5.8,
      "error": 0.6,
      "type": "hydrogen transfer between molecules"
    },
    {
      "product": "CC=O.N#C/[C-]=C\\CCl",
      "barrier": 17.9,
      "reaction_energy": 10.3,
      "error": 0.6,
      "type": "hydrogen transfer between molecules"
    },
    {
      "product": "C=COC(C#N)C=C.[Cl-]",
      "barrier": 19.1,
      "reaction_energy": -17.1,
      "error": 0.6
    }
  ]
}

* * *

{
  "reactant": "C=C[O-].Cc1ccc(/C=C/CCl)cc1",
  "reactions_kcal_mol": [
    {
      "product": "C=CO.Cc1ccc([CH-]/C=C\\Cl)cc1",
      "barrier": 14.1,
      "reaction_energy": 11.8,
      "error": 1.0,
      "type": "hydrogen transfer between molecules"
    }
  ]
}